Ring closure (ring of 4): 12 computed examples (electronic energies, gas phase)

reaction energy in eV
C=C(CO)/C(=C\O)N=S → C=C(CO)C1=NSC1O: -0.31 ± 0.09
CCC1(F)CCC(=C=S)C1=S → CCC1(F)CCC2=C1SC2=S: 0.48 ± 0.03
C/N=N/C(=C=O)C1CN1C → CN1N=C(C2CN2C)C1=O: -0.19 ± 0.03
C=C(N=O)C(C)=S → CC(=S)C1=NOC1: -0.35 ± 0.02
O=C=C(Cl)C1=CNO1 → O=C1C(Cl)=C2ONC12: 1.12 ± 0.02
C=C=C(NPO)C(=C)CC → C=C1CC(CC)=C1NPO: -0.33 ± 0.03
C=NC(=C)N(O)CC → CCN(O)C1=NCC1: -0.15 ± 0.02
C/C=C(/C(Cl)=N/Cl)[SiH](C)C → CC1C([SiH](C)C)=C(Cl)N1Cl: 0.75 ± 0.03
C=C/C(=C\N(C)CO)SC → CSC1=CCC1N(C)CO: 0.35 ± 0.03
C=C/C=C(/OC)C(C)CBr → CO[C@]1([C@H](C)CBr)C=CC1: 0.60 ± 0.03
C=C(C)C(=C)NC → CNC1=C(C)CC1: 0.37 ± 0.02
C=C/C(=C\C)C(C)(C)F → CC1CC=C1C(C)(C)F: 0.24 ± 0.03